Calculated relative energies of isomers, kJ/mol (gas phase, electronic energies; best shapes found; ±1.5 kJ/mol)

C=CC1(O)OCO1  0
CC1(C=O)OCO1  11
CC1OC12OCO2  61

C/C(=C/F)N=N  0
CC1=NNC1F  6
C=C(CF)N=N  8